Calculated relative energies of isomers, kcal/mol (electronic energies, gas phase; best shapes found; machine-learned potential, ±0.7 kcal/mol)

O[C@@]1(F)CCC2=NCO[C@@H]21 < C=N[C@H]1CC[C@@](O)(F)C1=O < C=N[C@H]1CC[C@]2(F)O[C@]12O
0.0, 2.2, 21.8